Easiest reactions found, calculated (electronic energies, gas phase; products apart; machine-learned potential, ±2 kJ/mol)

{"reactant": "N=C(O)NCCN", "reactions_kj_mol": [{"product": "NCCNC(N)=O", "barrier": 135, "reaction_energy": -63, "type": "[1,3] hydrogen shift"}, {"product": "N=C([O-])[NH2+]CCN", "barrier": 170, "reaction_energy": 53, "type": "[1,3] hydrogen shift"}, {"product": "NCC/N=C(/N)O", "barrier": 215, "reaction_energy": -5, "type": "[1,3] hydrogen shift"}, {"product": "NC1(O)NCCN1", "barrier": 216, "reaction_energy": 9}, {"product": "C=CN.N=C(N)O", "barrier": 252, "reaction_energy": 64}, {"product": "N=C=NCCN.O", "barrier": 269, "reaction_energy": 102, "type": "loss of water"}, {"product": "N#CNCCN.O", "barrier": 292, "reaction_energy": 85, "type": "loss of water"}]}

* * *

{"reactant": "C=C(C)[C@@](C)(O)[C@](O)(F)CC", "reactions_kj_mol": [{"product": "C=C(C)C(C)(O)C(=O)CC.F", "barrier": 147, "reaction_energy": 33, "type": "loss of hydrogen fluoride"}, {"product": "CC[C@]1(F)OC[C@@H](C)[C@@]1(C)O", "barrier": 328, "reaction_energy": -33}, {"product": "C=C(C)C(C)(O)C(=O)F.CC", "barrier": 361, "reaction_energy": 37, "type": "loss of ethane"}, {"product": "C.C=C(C)C(=O)C(O)(F)CC", "barrier": 418, "reaction_energy": 36, "type": "loss of methane"}]}

* * *

{"reactant": "CCC(O)OC(N)=O", "reactions_kj_mol": [{"product": "CCC=O.NC(=O)O", "barrier": 84, "reaction_energy": 58}, {"product": "C/C=C\\O.NC(=O)O", "barrier": 203, "reaction_energy": 94}, {"product": "CCC(O)OC(=N)O", "barrier": 234, "reaction_energy": 85, "type": "[1,3] hydrogen shift"}]}

* * *

{"reactant": "C=COC#CN=C1NN1", "reactions_kj_mol": [{"product": "C=COC1=C=NC(=N)N1", "barrier": 122, "reaction_energy": -195, "type": "[1,5] shift of a group"}, {"product": "C#C.O=C=CN=C1NN1", "barrier": 192, "reaction_energy": 7, "type": "loss of acetylene"}]}